Lowest calculated barriers found (gas phase, no zero-point energy; relative to separate molecules; products apart, ions in contact; closed-shell steps only; from a machine-learned potential)

reaction, reaction energy, barrier (kcal/mol)
C=C(CC)OC(C)[SiH2]C>>C=C[SiH2]C.CCC(C)=O,1.3 ± 0.6,44.5 ± 0.6
C=C(CC)OC(C)[SiH2]C>>C/C=[SiH]/C.CCC(C)=O,19.9 ± 0.6,56.4 ± 0.6
C=C(CC)OC(C)[SiH2]C>>C=C(O)CC.C=C[SiH2]C,13.0 ± 0.6,62.7 ± 0.6
C=C(CC)OC(C)[SiH2]C>>CCC(=O)CC(C)[SiH2]C,-21.6 ± 0.6,66.0 ± 0.6
C=C(CC)OC(C)[SiH2]C>>C=C=CC.C[SiH2]C(C)O,33.6 ± 0.7,86.0 ± 0.6
C=C(CC)OC(C)[SiH2]C>>CC[C@@H]1C[Si@H](C)[C@H](C)O1,-21.3 ± 0.6,103.6 ± 0.7
C[SiH]1CC(=S)C(=C=O)C1>>C[SiH]1CC2=C(C1)C(=O)S2,-0.3 ± 0.6,4.4 ± 0.6
C[SiH]1CC(=S)C(=C=O)C1>>C[SiH]1C=C(S)C(=C=O)C1,4.7 ± 0.6,55.2 ± 0.6
C[SiH]1CC(=S)C(=C=O)C1>>C[Si@@H]1C=C2SC(=O)[C@@H]2C1,-4.0 ± 0.6,70.2 ± 0.7
C[SiH]1CC(=S)C(=C=O)C1>>C[Si@@H]1C=C2SC(=O)[C@H]2C1,-3.9 ± 0.6,70.2 ± 0.7
C[SiH]1CC(=S)C(=C=O)C1>>O=C1C[SiH]2CC(S)=C1C2,30.0 ± 0.6,74.6 ± 0.7
CP(C)/C(O)=C\N>>C[PH](C)=C(O)C=N,27.2 ± 0.5,40.9 ± 0.5
CP(C)/C(O)=C\N>>CP(C)C(=O)CN,-7.5 ± 0.5,60.0 ± 0.5
CP(C)/C(O)=C\N>>CP(C)[C@@H]1O[C@@H]1N,10.5 ± 0.5,63.0 ± 0.5
CP(C)/C(O)=C\N>>C.C/P=C(\O)C=N,16.4 ± 0.5,63.6 ± 0.5
CP(C)/C(O)=C\N>>C.C/P=C(/O)C=N,15.5 ± 0.5,64.6 ± 0.5
CP(C)/C(O)=C\N>>CP(C)C#CN.O,23.3 ± 0.5,72.5 ± 0.5
FC1([SiH3])CCCOC1>>F[SiH2]C1CCCOC1,-51.9 ± 0.6,39.9 ± 0.6
FC1([SiH3])CCCOC1>>C1=COCCC1.F[SiH3],-26.3 ± 0.6,44.8 ± 0.6
FC1([SiH3])CCCOC1>>C=C(F)CCCO[SiH3],-16.6 ± 0.6,58.0 ± 0.6
FC1([SiH3])CCCOC1>>F.[SiH2]=C1CCCOC1,28.8 ± 0.6,70.4 ± 0.6
FC1([SiH3])CCCOC1>>C=CCC(F)([SiH3])CO,13.0 ± 0.6,81.8 ± 0.6
FC1([SiH3])CCCOC1>>FC1(C[SiH3])CCCO1,-15.1 ± 0.6,88.2 ± 0.6
C#CC(Cl)(C=O)OCN>>NCOC1=C=COC1Cl,18.4 ± 0.6,42.5 ± 0.6
C#CC(Cl)(C=O)OCN>>C=C=C(Cl)C=O.NC=O,-14.7 ± 0.6,49.1 ± 0.6
FC1(F)NO1.O[C@@H]1OP[C@H]1F>>NC(F)(F)OP1O[C@@H](O)[C@@H]1F,-91.9 ± 0.8,22.7 ± 2.1
CC(S)CS.CN(C)/N=C/N>>CC([S-])CS.CN(C)NC=[NH2+],2.7 ± 0.8,5.8 ± 0.8
CN1CC1(S)C(=O)Br>>CNCC(=S)C(=O)Br,-8.4 ± 0.6,31.8 ± 0.6
CN1CC1(S)C(=O)Br>>Br.CN1CC12SC2=O,31.1 ± 0.6,36.0 ± 0.6
CN1CC1(S)C(=O)Br>>C=NC/C(S)=C(\O)Br,2.7 ± 0.6,38.6 ± 0.6
CN1CC1(S)C(=O)Br>>CN1C[C@@]12S[C@]2(O)Br,22.6 ± 0.6,43.5 ± 0.6
CN1CC1(S)C(=O)Br>>C=[N+]1CC1(S)C=O.[Br-],38.9 ± 0.6,54.5 ± 0.6
CN1CC1(S)C(=O)Br>>CN(C)C(=S)C(=O)Br,-22.6 ± 0.6,63.9 ± 0.6
C=C(OC#CC)C(Cl)=C(C)C>>C=C=C(Cl)C(C)(C)C(C)=C=O,-21.8 ± 0.8,29.9 ± 0.8
C=CC(=C=C(N)CF)C(C)=O>>C=CC1=C(C(=N)CF)C1(C)O,22.8 ± 0.8,42.9 ± 0.8
C=CC(=C=C(N)CF)C(C)=O>>C=C/C(=C\C(N)=C\F)C(C)=O,-12.3 ± 0.8,51.8 ± 0.8
C=CC(=C=C(N)CF)C(C)=O>>CC(=O)C1=CC[NH2+]C(CF)=[C-]1,34.3 ± 0.8,56.9 ± 0.8
C=CC(=C=C(N)CF)C(C)=O>>C/C=C(/C(C)=O)C1=C(CF)N1,34.5 ± 0.8,62.3 ± 0.8
C=CC(=C=C(N)CF)C(C)=O>>C=C=O.C=CC#CC(N)CF,34.6 ± 0.8,75.2 ± 0.8
S=C=C=C1CCC1Cl>>Cl.S=C=C=C1C=CC1,18.7 ± 0.6,61.0 ± 2.1
S=C=C=C1CCC1Cl>>S=C=C[C@@]12C[C@@H]1[C@H]2Cl,10.8 ± 0.6,89.8 ± 0.6
CC1CNC2=[S+][BH-]2P1O>>CC1C[NH+]2[BH-](C2=S)P1O,10.1 ± 0.7,15.1 ± 0.6
CC1CNC2=[S+][BH-]2P1O>>CC1CN=C(S)BP1O,12.7 ± 0.6,40.6 ± 0.6
CC1CNC2=[S+][BH-]2P1O>>CCC/[NH+]=C1\[BH-]2P([O-])[S+]21,6.3 ± 0.6,71.1 ± 0.7
CC1CNC2=[S+][BH-]2P1O>>CCC/N=C1/SBP1O,0.4 ± 0.6,90.0 ± 0.6